Computed reactions, easiest found (gas phase, electronic energies; products apart; closed-shell steps only)

reaction, barrier, reaction energy (kcal/mol)
N#CCc1cc([SiH3])n[nH]1 >> N#CCc1cc([SiH3])[nH]n1  50.7 ± 0.6  -3.0 ± 0.6
N#CCc1cc([SiH3])n[nH]1 >> N#CCC1C=C([SiH3])N=N1  57.5 ± 0.6  27.0 ± 0.6
N#CCc1cc([SiH3])n[nH]1 >> N=C1CC2=CC([SiH3])=NN12  75.1 ± 0.6  32.8 ± 0.6
N#CCc1cc([SiH3])n[nH]1 >> [SiH3]c1cc(C2C=N2)[nH]n1  77.5 ± 2.1  41.0 ± 0.6
N#CCc1cc([SiH3])n[nH]1 >> N#CCC1C=C2[SiH2]N2N1  101.2 ± 0.6  56.2 ± 0.6
CS(=O)c1cc(C2CO2)n[nH]1 >> CS(=O)c1cc(CC=O)n[nH]1  54.3 ± 2.1  -22.0 ± 0.8
CS(=O)c1cc(C2CO2)n[nH]1 >> CC(=O)c1cc(S(C)=O)[nH]n1  64.3 ± 2.2  -30.7 ± 0.8
CS(=O)c1cc(C2CO2)n[nH]1 >> C[S+]1[C-]=CC(N=N)(C2CO2)O1  112.4 ± 0.8  77.9 ± 0.8
Nc1ccc(-c2cc(CO)n[nH]2)cc1 >> N=C1C=CC(c2cc(CO)n[nH]2)=CC1  81.8 ± 1.0  28.4 ± 1.0
C=Cc1cc(C2CC2)n[nH]1 >> C/C=C1/C=C(C2CC2)N=N1  59.2 ± 0.7  20.5 ± 0.7
C=Cc1cc(C2CC2)n[nH]1 >> C=Cc1cc(/C=C/C)n[nH]1  64.1 ± 2.1  -9.7 ± 0.7
C=Cc1cc(C2CC2)n[nH]1 >> C=CCc1cc(C=C)[nH]n1  64.6 ± 2.1  -4.6 ± 0.7
Oc1cc[nH]n1 >> OC1=CCN=N1  51.7 ± 0.4  25.8 ± 0.4
Oc1cc[nH]n1 >> Oc1ccn[nH]1  52.9 ± 0.4  4.0 ± 0.4
Oc1cc[nH]n1 >> O=c1cc[nH][nH]1  54.2 ± 0.4  7.4 ± 0.4
Oc1cc[nH]n1 >> [O-]C1=N[NH+]=CC1  80.8 ± 0.4  24.8 ± 0.4
Oc1cc[nH]n1 >> OC1=N[NH2+][C-]=C1  88.1 ± 0.4  64.2 ± 0.4
CCc1cc(N(C)C)n[nH]1 >> CCc1cc(N(C)C)[nH]n1  47.9 ± 0.7  1.9 ± 0.7
CCc1cc(N(C)C)n[nH]1 >> CCC1C=C(N(C)C)N=N1  50.8 ± 0.7  24.7 ± 0.7
C=Cc1cc(-c2ccc(C#N)cc2)n[nH]1 >> C=CC1C=C(c2ccc(C#N)cc2)N=N1  56.8 ± 1.1  32.3 ± 1.1
C#CCc1cc(N)n[nH]1 >> C#CCc1cc(N)[nH]n1  50.9 ± 0.6  2.4 ± 0.6
C#CCc1cc(N)n[nH]1 >> C#CCc1cc(=N)[nH][nH]1  65.2 ± 0.6  20.9 ± 0.6
C#CCc1cc(N)n[nH]1 >> C#CCC1=[NH+][N-]C(=N)C1  91.2 ± 0.6  34.8 ± 0.6
C[Si](C)(C)c1cc(C2CCC2)n[nH]1 >> CC/C=C/c1cc([Si](C)(C)C)[nH]n1  71.4 ± 2.2  -7.5 ± 0.9
C[Si](C)(C)c1cc(C2CCC2)n[nH]1 >> C=C(CC)c1cc([Si](C)(C)C)[nH]n1  80.8 ± 2.2  -7.8 ± 0.9
C[Si](C)(C)c1cc(O)n[nH]1 >> C[Si](C)(C)C1C=C(O)N=N1  51.0 ± 0.7  22.5 ± 0.7
C[Si](C)(C)c1cc(O)n[nH]1 >> C[Si](C)(C)c1cc(O)[nH]n1  53.5 ± 0.7  5.4 ± 0.7
C[Si](C)(C)c1cc(O)n[nH]1 >> C[Si](C)(C)c1cc(=O)[nH][nH]1  54.2 ± 0.7  7.6 ± 0.7
C[Si](C)(C)c1cc(O)n[nH]1 >> C[Si](C)(C)C1=[NH+]N=C([O-])C1  79.1 ± 0.7  21.9 ± 0.7
C[Si](C)(C)c1cc(O)n[nH]1 >> C=[Si](C)C.Oc1cc[nH]n1  90.7 ± 0.8  56.5 ± 0.7
O=C(O)Cc1cc(CF)n[nH]1 >> O=C(O)Cc1cc(CF)[nH]n1  53.5 ± 0.8  1.7 ± 0.8
O=C(O)Cc1cc(CF)n[nH]1 >> OC(O)=Cc1cc(CF)n[nH]1  75.8 ± 0.8  21.7 ± 0.8
O=C(O)Cc1cc(CF)n[nH]1 >> O.O=C=Cc1cc(CF)n[nH]1  76.7 ± 0.8  38.4 ± 0.8
O=C(O)Cc1cc(CF)n[nH]1 >> Cc1cc(CF)n[nH]1.O=C=O  78.3 ± 0.8  -4.5 ± 0.8
O=C(O)Cc1cc(CF)n[nH]1 >> [O-]/C(O)=C\C1=CC(CF)=N[NH2+]1  84.2 ± 0.8  40.0 ± 0.8
O=C(O)Cc1cc(CF)n[nH]1 >> O=C(O)/C=C1/C=C(CF)NN1  105.1 ± 0.8  19.5 ± 0.8
CS(=O)c1cc[nH]n1 >> [CH2-][S+](O)c1cc[nH]n1  51.3 ± 0.6  28.6 ± 0.6
CS(=O)c1cc[nH]n1 >> CS(=O)c1ccn[nH]1  51.5 ± 0.6  -0.1 ± 0.6
CS(=O)c1cc[nH]n1 >> CS(=O)C1=CCN=N1  54.7 ± 0.6  26.9 ± 0.6
CS(=O)c1cc[nH]n1 >> C[S+](O)[c-]1ccnn1  75.1 ± 0.6  27.2 ± 0.6